Calculated relative energies of isomers, kcal/mol (gas phase, no zero-point energy; best shapes found; from a machine-learned potential)

isomer,energy
NCC1NC=CC1=O,0.0
O=C1C[C@H]2NC[C@@H]1N2,5.2 ± 0.6
N=C/C=C1/OC1CN,46.7 ± 0.6
NC[C@H]1N2C=C[C@]12O,64.5 ± 0.6

---

isomer,energy
CC1=NOC1,0.0
C=C(C)N=O,0.6 ± 2.0
CC12CN1O2,23.7 ± 2.0